Easiest reactions found, calculated (electronic energies, gas phase; reactants and products apart; closed-shell steps only; machine-learned potential, ±0.7 kcal/mol)

Cl.O=S(=O)(Cl)CCO

| product | barrier (kcal/mol) | reaction energy (kcal/mol) | kind |
|---|---|---|---|
| O=S(O)Cl.OCCCl | 63.4 | +4.6 |  |

* * *

CC(C)CS(=O)(=O)Cl.Cl

| product | barrier (kcal/mol) | reaction energy (kcal/mol) | kind |
|---|---|---|---|
| CC(C)CCl.O=S(O)Cl | 59.2 | +4.2 |  |

* * *

C=C(C)CS(=O)(=O)Cl.Cl

| product | barrier (kcal/mol) | reaction energy (kcal/mol) | kind |
|---|---|---|---|
| CC(C)(Cl)CS(=O)(=O)Cl | 36.5 | -17.5 | addition |
| CC(CCl)CS(=O)(=O)Cl | 44.6 | -17.3 | addition |
| C=C(C)CCl.O=S(O)Cl | 52.0 | +4.8 |  |

* * *

Cl.O=[N+]([O-])CS(=O)(=O)Cl

| product | barrier (kcal/mol) | reaction energy (kcal/mol) | kind |
|---|---|---|---|
| O=[N+]([O-])CS(=O)(O)(Cl)Cl | 40.0 | +39.4 | addition |

* * *

Cl.N#CCS(=O)(=O)Cl

| product | barrier (kcal/mol) | reaction energy (kcal/mol) | kind |
|---|---|---|---|
| N=C(Cl)CS(=O)(=O)Cl | 44.2 | -6.9 | addition |

* * *

C#CCCS(=O)(=O)Cl.Cl

| product | barrier (kcal/mol) | reaction energy (kcal/mol) | kind |
|---|---|---|---|
| C=C(Cl)CCS(=O)(=O)Cl | 40.7 | -31.7 | addition |
| O=S(=O)(Cl)CC/C=C/Cl | 49.1 | -29.2 | addition |
| C#CCCCl.O=S(O)Cl | 65.9 | +3.9 |  |

* * *

C#CCS(=O)(=O)Cl.Cl

| product | barrier (kcal/mol) | reaction energy (kcal/mol) | kind |
|---|---|---|---|
| C=C(Cl)CS(=O)(=O)Cl | 46.8 | -31.5 | addition |

* * *

CSCS(=O)(=O)Cl.Cl

| product | barrier (kcal/mol) | reaction energy (kcal/mol) | kind |
|---|---|---|---|
| C.O=S(=O)(Cl)CSCl | 69.0 | +9.2 |  |
| CSCS(=O)Cl.OCl | 70.4 | +50.8 |  |

* * *

C#N.C=C(C)CS(=O)(=O)Cl

| product | barrier (kcal/mol) | reaction energy (kcal/mol) | kind |
|---|---|---|---|
| C=C(CC=N)CS(=O)(=O)Cl | 34.9 | -8.4 | addition |
| C/C(=C\S(=O)(=O)Cl)CC=N | 35.5 | -5.0 | addition |
| C=NCC(=C)CS(=O)(=O)Cl | 44.6 | +0.1 | addition |
| C=C(C)C=S(=O)(Cl)OC=N | 53.6 | +41.1 | addition |
| C=C(C)CS(=O)(O)(Cl)C#N | 55.7 | +46.6 | addition |
| CC12C=NS(=O)(Cl)(C1)OC2 | 83.0 | +29.5 |  |

* * *

C#N.COC(=O)CS(=O)(=O)Cl

| product | barrier (kcal/mol) | reaction energy (kcal/mol) | kind |
|---|---|---|---|
| CO/C(=C/S(=O)(=O)Cl)OC=N | 45.4 | +15.5 | addition |
| COC(=O)C=S(=O)(Cl)OC=N | 49.7 | +34.7 | addition |

* * *

C#CCCS(=O)(=O)Cl.C#N

| product | barrier (kcal/mol) | reaction energy (kcal/mol) | kind |
|---|---|---|---|
| N=CC=C=CCS(=O)(=O)Cl | 34.2 | -11.5 | addition |
| C=NC=C=CCS(=O)(=O)Cl | 43.7 | -3.2 | addition |
| C#CCC=S(=O)(Cl)OC=N | 56.0 | +45.3 | addition |
| C#CCCS(=O)(O)(Cl)C#N | 64.8 | +53.2 | addition |

* * *

C#N.CC(C)(C)CS(=O)(=O)Cl

| product | barrier (kcal/mol) | reaction energy (kcal/mol) | kind |
|---|---|---|---|
| CC(C)(C)C=S(=O)(Cl)OC=N | 54.6 | +43.3 | addition |
| CC(C)(C)CS(=O)(O)(Cl)C#N | 55.2 | +45.4 | addition |